Calculated reactions, lowest barriers found (gas phase, electronic energies; products apart; closed-shell steps only; machine-learned potential, ±0.6 kcal/mol)

From N#CC(=O)[Si]12C=C1N2
→ N#CC([O-])=[Si]=CC#[NH+]: barrier 6.9 kcal/mol   energy change -9.2 kcal/mol

---

From COCB(O)CN(C)O
→ C=NC.COCB(O)O: barrier 24.6 kcal/mol   energy change -51.4 kcal/mol
→ C/N=C/B(O)COC.O: barrier 54.2 kcal/mol   energy change -24.0 kcal/mol
→ C=NCB(O)COC.O: barrier 58.3 kcal/mol   energy change -21.2 kcal/mol
→ C/N=C\B(O)COC.O: barrier 60.4 kcal/mol   energy change -18.3 kcal/mol

---

From C/C=C(\N)CCNC
→ C=C/C(N)=C/C.CN: barrier 65.7 kcal/mol   energy change 17.4 kcal/mol
→ C=CC(=N)CCNC.[H][H]: barrier 70.0 kcal/mol   energy change 35.7 kcal/mol
→ C/C=C(\[NH3+])[CH-]CNC: barrier 77.7 kcal/mol   energy change 59.5 kcal/mol

---

From CC(N)(O)/C(O)=C\CBr
→ CC(=O)/C(O)=C\CBr.N: barrier 34.9 kcal/mol   energy change 7.8 kcal/mol
→ Br.C=CC(=O)C(C)(N)O: barrier 39.7 kcal/mol   energy change 10.5 kcal/mol
→ CC(N)(O)C(=O)CCBr: barrier 60.8 kcal/mol   energy change -10.0 kcal/mol
→ C/C(N)=C(O)/C=C/Br.O: barrier 67.6 kcal/mol   energy change 19.5 kcal/mol